Calculated reactions (gas phase, electronic energies; closed-shell steps only; machine-learned potential, ±2 kJ/mol)

reactant: CC[C@H](F)[C@H](Cl)C#N
product: CC/C=C(\Cl)C#N.F
barrier: 252 kJ/mol

reactant: CC[C@H](F)[C@H](Cl)C#N
product: C/C=C/C(Cl)C#N.F
barrier: 270 kJ/mol

reactant: CC[C@H](F)[C@H](Cl)C#N
product: CC/C(F)=C/C#N.Cl
barrier: 285 kJ/mol

reactant: CC[C@H](F)[C@H](Cl)C#N
product: C/C=C\C(Cl)C#N.F
barrier: 287 kJ/mol

reactant: CC[C@H](F)[C@H](Cl)C#N
product: C/C=C\F.N=C=CCl
barrier: 312 kJ/mol

reactant: CC[C@H](F)[C@H](Cl)C#N
product: N=C1CC[C@H](F)[C@@H]1Cl
barrier: 399 kJ/mol